Computed barriers and reaction energies (electronic energies, gas phase; products apart; closed-shell steps only; from a machine-learned potential)

C[CH:1](C#[N:2])[C:3]1([OH:4])CC1>>C1C[C:3]1=[O:4].C[CH:1]=C=[NH:2]
broken C1-C3, O4-H5; formed N2-H5
activation energy 66 ± 1 kcal/mol, reaction energy 55 ± 1 kcal/mol

CC(C#N)[C:1]1([OH:2])C[CH2:3]1>>CC(C#N)[C:1](C[CH3:3])=[O:2]
broken C1-C3, O2-H4; formed C3-H4
activation energy 72 ± 1 kcal/mol, reaction energy -20 ± 1 kcal/mol

C[CH:1](C#N)[C:2]1([OH:3])CC1>>C[C:1](C#N)=[C:2]1CC1.[OH2:3]
broken C1-H4, C2-O3; formed O3-H4
activation energy 72 ± 1 kcal/mol, reaction energy 21 ± 1 kcal/mol

C[CH:1](C#[N:2])[C:3]1(O)C[CH2:4]1>>C[CH:1]=C=[NH:2].O[C:3]1=[CH:4]C1
broken C1-C3, C4-H5; formed N2-H5
activation energy 90 ± 1 kcal/mol, reaction energy 78 ± 1 kcal/mol

C[CH:1](C#N)[C:2]1([OH:3])CC1>>C1C[C:2]1=[O:3].C[CH2:1]C#N
broken C1-C2, O3-H4; formed C1-H4
activation energy 100 ± 1 kcal/mol, reaction energy 28 ± 1 kcal/mol

CCB(OC)[NH:1]C=[O:2]>>CCB(OC)/[N:1]=C/[OH:2]
broken N1-H3; formed O2-H3
activation energy 50 ± 1 kcal/mol, reaction energy 16 ± 1 kcal/mol

CC[B:1](OC)[NH:2][CH:3]=O>>CC[BH:1]OC.O=[C:3]=[NH:2]
broken B1-N2, C3-H4; formed B1-H4
activation energy 58 ± 1 kcal/mol, reaction energy 42 ± 1 kcal/mol

CCB(OC)[NH:1][CH:2]=O>>CCB(OC)[N:1]=[C:2]=O.[H:3][H:4]
broken N1-H3, C2-H4; formed H3-H4
activation energy 90 ± 1 kcal/mol, reaction energy 20 ± 1 kcal/mol

CCB(N[CH:1]=[O:2])O[CH3:3]>>CCB1N[CH:1]([OH:2])[CH2:3]O1
broken C3-H4; formed C1-C3, O2-H4
activation energy 91 ± 1 kcal/mol, reaction energy 1 ± 1 kcal/mol

COB(C[CH3:1])N[CH:2]=[O:3]>>COB1C[CH2:1][CH:2]([OH:3])N1
broken C1-H4; formed C1-C2, O3-H4
activation energy 91 ± 1 kcal/mol, reaction energy 4 ± 1 kcal/mol

CCB(O[CH3:3])[NH:1][CH:2]=O>>CCB(O[CH2:3][CH:2]=O)[NH2:1]
broken N1-C2, C3-H4; formed N1-H4, C2-C3
activation energy 95 ± 1 kcal/mol, reaction energy 9 ± 1 kcal/mol

C[C@@H]1CC[CH2:1][C@@H:2]1[NH2:3]>>CC1CC[CH:1]=[CH:2]1.[NH3:3]
broken C1-H4, C2-N3; formed N3-H4
activation energy 72 ± 1 kcal/mol, reaction energy 14 ± 1 kcal/mol

N[C@H]1CC[CH2:3][C@H:2]1[CH3:1]>>NC1CC[CH:3]=[CH:2]1.[CH4:1]
broken C1-C2, C3-H4; formed C1-H4
activation energy 92 ± 2 kcal/mol, reaction energy 19 ± 1 kcal/mol

C[C@@H]1CC[CH2:1][C@@H:2]1[NH2:3]>>CC(CC[CH3:1])[CH:2]=[NH:3]
broken C1-C2, N3-H4; formed C1-H4
activation energy 97 ± 1 kcal/mol, reaction energy 10 ± 1 kcal/mol

C[C@@H:1]1CCC[C@@H:2]1[NH2:3]>>C[CH2:1]CCC[CH:2]=[NH:3]
broken C1-C2, N3-H4; formed C1-H4
activation energy 99 ± 1 kcal/mol, reaction energy 11 ± 1 kcal/mol

CCC1=[N:2]C[CH2:3][O:1]1>>CCC(=[O:1])[N:2]1C[CH2:3]1
broken O1-C3; formed N2-C3
activation energy 61 ± 1 kcal/mol, reaction energy 17 ± 1 kcal/mol

CCC1=N[CH2:2][CH2:3][O:1]1>>CCC(/N=[CH:2]\[CH3:3])=[O:1]
broken O1-C3, C2-H4; formed C3-H4
activation energy 69 ± 1 kcal/mol, reaction energy 1 ± 1 kcal/mol

C[CH2:2]C1=[N:1]CCO1>>C/[CH:2]=C1\OCC[NH:1]1
broken C2-H3; formed N1-H3
activation energy 76 ± 1 kcal/mol, reaction energy 14 ± 1 kcal/mol

O=C(O)[C@H]1CO[C@@H:1]([F:2])[NH:3]1>>O=C(O)C1CO[CH:1]=[N:3]1.[FH:2]
broken C1-F2, N3-H4; formed F2-H4
activation energy 40 ± 1 kcal/mol, reaction energy 10 ± 1 kcal/mol

O=C(O)[C@H]1C[O:1][C@@H:2](F)[NH:3]1>>O=C(O)C(C[OH:1])/[N:3]=[CH:2]\F
broken O1-C2, N3-H4; formed O1-H4
activation energy 75 ± 1 kcal/mol, reaction energy 12 ± 1 kcal/mol

OC(=[O:1])[C@H:2]1CO[C@@H](F)N1>>OC([OH:1])=[C:2]1COC(F)N1
broken C2-H3; formed O1-H3
activation energy 76 ± 1 kcal/mol, reaction energy 24 ± 1 kcal/mol

O=C(O)[C@@H:1]1N[C@H](F)[O:3][CH2:2]1>>O=C(O)[C:1](NC(F)[OH:3])=[CH2:2]
broken C1-H4, C2-O3; formed O3-H4
activation energy 82 ± 1 kcal/mol, reaction energy 2 ± 1 kcal/mol

O=[C:1]([OH:2])[C@H:3]1CO[C@@H](F)N1>>FC1N[CH2:3]CO1.O=[C:1]=[O:2]
broken C1-C3, O2-H4; formed C3-H4
activation energy 82 ± 1 kcal/mol, reaction energy -3 ± 1 kcal/mol

O=[C:1]([OH:2])[C@H:3]1CO[C@@H](F)N1>>O=[C:1]=[C:3]1COC(F)N1.[OH2:2]
broken C1-O2, C3-H4; formed O2-H4
activation energy 83 ± 1 kcal/mol, reaction energy 46 ± 1 kcal/mol

C#CC(C)(C)C(C)O[C:1](=[NH:2])[Br:3]>>C#CC(C)(C)C(C)O[C:1]#[N:2].[BrH:3]
broken C1-Br3, N2-H4; formed Br3-H4
activation energy 40 ± 1 kcal/mol, reaction energy 20 ± 1 kcal/mol

C#CC(C)(C)[CH:1]([CH3:2])[O:3]C(Br)=[NH:4]>>BrC(=[O:3])[NH2:4].C#CC(C)(C)[CH:1]=[CH2:2]
broken C1-O3, C2-H5; formed N4-H5
activation energy 52 ± 1 kcal/mol, reaction energy 3 ± 1 kcal/mol

CC(C)([C:2]#[CH:1])[CH:3](C)[O:4]C(Br)=[NH:5]>>CC1(C)/[C:2](=[CH:1]/[NH:5]C(Br)=[O:4])[CH:3]1C
broken C3-O4; formed C1-N5, C2-C3
activation energy 67 ± 1 kcal/mol, reaction energy -19 ± 1 kcal/mol

C[C:2](C)(C#[CH:1])[CH:3](C)[O:4][C:5](=N)Br>>C[C:2](C)=C=[CH:1][C:5](=N)Br.C[CH:3]=[O:4]
broken C2-C3, O4-C5; formed C1-C5
activation energy 70 ± 1 kcal/mol, reaction energy 11 ± 1 kcal/mol

C#[C:1][C:2](C)(C(C)OC(=N)Br)[CH3:3]>>C#[CH:1].CC(OC(=N)Br)[C:2](C)=[CH2:3]
broken C1-C2, C3-H4; formed C1-H4
activation energy 111 ± 1 kcal/mol, reaction energy 28 ± 1 kcal/mol